Calculated reactions, lowest barriers found (gas phase, no zero-point energy; relative to separate molecules; products apart, ions in contact; closed-shell steps only)

reaction, barrier, reaction energy (kJ/mol)
N/C(F)=C/CO.NC1OC(=O)O1 -> N=C(F)[C@H](CO)[C@@]1(O)O[C@@H](N)O1 | 87 ± 4 | -43 ± 4
N/C(F)=C/CO.NC1OC(=O)O1 -> N[C@](F)(/C=C\O)O[C@@H]1O[C@@H](N)O1 | 211 ± 4 | 18 ± 4
N/C(F)=C/CO.NC1OC(=O)O1 -> N[C@](F)(/C=C\O)[C@@]1(O)O[C@H](N)O1 | 231 ± 4 | -4 ± 4
COP(C)C(=O)F -> COP(C)(F)=C=O | 125 ± 2 | 123 ± 2
COP(C)C(=O)F -> COP(C)F.[C-]#[O+] | 128 ± 2 | -68 ± 2
COP(C)C(=O)F -> C=POC.F.[C-]#[O+] | 234 ± 2 | 129 ± 2
COP(C)C(=O)F -> COP1OC1(C)F | 287 ± 9 | 36 ± 2
COP(C)C(=O)F -> CP1OCC1=O.F | 294 ± 2 | 96 ± 2
COP(C)C(=O)F -> CF.CP=O.[C-]#[O+] | 367 ± 2 | 113 ± 2
CS/C(N)=C1/CCSNC1C -> C[SH+]/C([NH-])=C1/CCSNC1C | 280 ± 3 | 256 ± 3
CS/C(N)=C1/CCSNC1C -> C[C@H]1NSCC[C@@]12S[C@]2(C)N | 284 ± 9 | -16 ± 3
CS/C(N)=C1/CCSNC1C -> CC1NSCCC1=C=N.CS | 289 ± 3 | 113 ± 3
CS/C(N)=C1/CCSNC1C -> CSC(=[NH2+])[C@H]1CCS[N-][C@H]1C | 296 ± 3 | 200 ± 9
COC1=C(SC)NC1 -> C=C(OC)C(=N)SC | 133 ± 2 | -106 ± 2
CC[C@](C)(COC)[C@H](N)Br -> CCC(C)(C=[NH2+])COC.[Br-] | 58 ± 3 | 22 ± 3
CC[C@](C)(COC)[C@H](N)Br -> C=O.CCC(C)(C)C(N)Br | 378 ± 9 | 26 ± 3
CC1=C(Br)CP1.CCC1=NCC1 -> C=C1PC[C@]1(Br)[C@]1(CC)CCN1 | 152 ± 4 | -44 ± 4
CC1=C(Br)CP1.CCC1=NCC1 -> CC[C@]1([C@]2(Br)CP[C@H]2C)CC=N1 | 169 ± 4 | -86 ± 4
CC1=CN=C(N)C(C)C1 -> CC1=C(N)N=CC(C)C1 | 201 ± 3 | 37 ± 3
CC1=CN=C(N)C(C)C1 -> CC1=C[C@H](C)[C@H](N)N=C1 | 220 ± 3 | 51 ± 3
CC1=CN=C(N)C(C)C1 -> C[C@H]1C=N[C@]2(N)C[C@@H]2C1 | 261 ± 3 | 90 ± 3
CC1=CN=C(N)C(C)C1 -> C[C@H]1C=N[C@]2(N)[C@H]1[C@@H]2C | 277 ± 3 | 101 ± 3
CC1=CN=C(N)C(C)C1 -> C[C@]12C=N[C@H](N)[C@@]1(C)C2 | 305 ± 3 | 83 ± 3
CC1=CN=C(N)C(C)C1 -> C[C@H]1C=NC(=N)[C@@H](C)C1 | 319 ± 3 | 20 ± 3
CC1=CN=C(N)C(C)C1 -> CCC/C(C)=C\N=C=N | 408 ± 3 | 91 ± 3
C=C(O)C1(CC)CC1 -> CCC1(C(C)=O)CC1 | 225 ± 1 | -54 ± 1
C=C(O)C1(CC)CC1 -> CCC1=C(O)CCC1 | 234 ± 8 | -93 ± 1
C=C(O)C1(CC)CC1 -> C=C1OC1(CC)CC | 249 ± 1 | 46 ± 1
C=C(O)C1(CC)CC1 -> C[C@H]1C2(CC2)[C@]1(C)O | 348 ± 8 | 74 ± 1
C=C(O)C1(CC)CC1 -> C#CC1(CC)CC1.O | 348 ± 1 | 123 ± 1
OCC(Cl)CS -> OCC(S)CCl | 193 ± 2 | 6 ± 2
OCC(Cl)CS -> Cl.OC/C=C/S | 237 ± 2 | 85 ± 2
OCC(Cl)CS -> Cl.O=CCCS | 244 ± 2 | 35 ± 2
OCC(Cl)CS -> Cl.O/C=C/CS | 250 ± 2 | 71 ± 2
OCC(Cl)CS -> C=C(Cl)CS.O | 311 ± 2 | 58 ± 2
OCC(Cl)CS -> C=C(Cl)CO.S | 339 ± 2 | 95 ± 2
OCC(Cl)CS -> C=S.OCCCl | 375 ± 2 | 121 ± 2
OCC(Cl)CS -> C=O.SCCCl | 413 ± 2 | 91 ± 2
C[C@H]1[C@@H]2C[C@H](OF)[C@H]12 -> C[C@H]1[C@@H]2CC(=O)[C@H]12.F | 167 ± 2 | -327 ± 2
CC(C)NSC(C)(F)F -> C=C(F)F.CC(C)[NH2+][S-] | 206 ± 3 | 174 ± 3
CC(C)NSC(C)(F)F -> C=C(F)SNC(C)C.F | 245 ± 3 | 87 ± 3
CC(C)NSC(C)(F)F -> CC(C)=[NH+][S-].CC(F)F | 257 ± 9 | 65 ± 3
CC(C)NSC(C)(F)F -> C.C/C=N\SC(C)(F)F | 433 ± 3 | 61 ± 3
CCSC1=CS1.O=C1N=CC1F -> CCSC12[CH-][S+]1N1C(=O)C(F)C12 | 35 ± 4 | -44 ± 4
CCSC1=CS1.O=C1N=CC1F -> CCSC1=C[S+]1C1[N-]C(O)=C1F | 359 ± 4 | 151 ± 4